Easiest reactions found, calculated (gas phase, electronic energies; reactants and products apart; from a machine-learned potential)

N.N=CCCO
→ NC(N)CCO: activation energy 176 ± 2 kJ/mol   energy change -39 ± 2 kJ/mol  (addition)

C[Si](C)(C)C=N.N
→ C[Si](C)(C)C(N)N: activation energy 183 ± 2 kJ/mol   energy change -56 ± 2 kJ/mol  (addition)
→ C=N.C[Si](C)(C)N: activation energy 204 ± 2 kJ/mol   energy change -58 ± 2 kJ/mol
→ C.C[Si](C)(N)C=N: activation energy 222 ± 2 kJ/mol   energy change -63 ± 2 kJ/mol
→ C[Si](C)(C)C(=N)N.[H][H]: activation energy 314 ± 2 kJ/mol   energy change +19 ± 2 kJ/mol

N.N#CCC=N
→ N#CCC(N)N: activation energy 176 ± 2 kJ/mol   energy change -67 ± 2 kJ/mol  (addition)
→ N=CCC(=N)N: activation energy 238 ± 2 kJ/mol   energy change -47 ± 2 kJ/mol  (addition)
→ N#CCC(=N)N.[H][H]: activation energy 325 ± 2 kJ/mol   energy change +24 ± 2 kJ/mol

N.N=CB(O)O
→ NC(N)B(O)O: activation energy 211 ± 2 kJ/mol   energy change -52 ± 2 kJ/mol  (addition)
→ NNCB(O)O: activation energy 292 ± 2 kJ/mol   energy change +49 ± 2 kJ/mol  (addition)

CS(=O)(=O)C=N.N
→ CS(=O)(O)=CNN: activation energy 221 ± 2 kJ/mol   energy change +210 ± 2 kJ/mol  (addition)
→ CS(N)(=O)(O)C=N: activation energy 226 ± 2 kJ/mol   energy change +168 ± 2 kJ/mol  (addition)
→ CS1(N)(=O)OC1N: activation energy 247 ± 2 kJ/mol   energy change +185 ± 5 kJ/mol

N.N=CF
→ F.N=CN: activation energy 145 ± 1 kJ/mol   energy change -31 ± 1 kJ/mol

N.N=CS
→ N=CN.S: activation energy 156 ± 1 kJ/mol   energy change -19 ± 1 kJ/mol

CC(=O)CC=N.N
→ CC(N)(O)CC=N: activation energy 142 ± 2 kJ/mol   energy change -35 ± 2 kJ/mol  (addition)
→ CC(=O)CC(N)N: activation energy 200 ± 2 kJ/mol   energy change -64 ± 2 kJ/mol  (addition)
→ C.N=CCC(N)=O: activation energy 283 ± 2 kJ/mol   energy change -57 ± 2 kJ/mol

N=CB(O)O.Nc1ccccc1
→ N=C1C=CC=C[C@@H]1[C@@H](N)B(O)O: activation energy 129 ± 4 kJ/mol   energy change +29 ± 4 kJ/mol  (addition)
→ N[C@]12C=C[C@H](C=C1)[C@@H](B(O)O)N2: activation energy 146 ± 4 kJ/mol   energy change +67 ± 4 kJ/mol  ([4+2] cycloaddition)
→ NC1=C[C@@H]2C=C[C@H]1N[C@H]2B(O)O: activation energy 158 ± 4 kJ/mol   energy change +52 ± 4 kJ/mol  ([4+2] cycloaddition)

N=CS.Nc1ccccc1
→ N=C1C=CC=C[C@@H]1[C@H](N)S: activation energy 135 ± 3 kJ/mol   energy change +39 ± 3 kJ/mol  (addition)
→ NC1=C[C@@H]2C=C[C@H]1N[C@H]2S: activation energy 179 ± 3 kJ/mol   energy change +69 ± 3 kJ/mol  ([4+2] cycloaddition)
→ N[C@@H]1C=CC=C[C@H]1NC=S: activation energy 216 ± 3 kJ/mol   energy change +33 ± 3 kJ/mol  (addition)

C=C(C)C=N.Nc1ccccc1
→ CC(C)(C=N)C1C=CC=CC1=N: activation energy 168 ± 4 kJ/mol   energy change +32 ± 4 kJ/mol  (addition)
→ CC1=CN[C@@H]2C=CC=C[C@]2(N)C1: activation energy 201 ± 4 kJ/mol   energy change +11 ± 4 kJ/mol  ([4+2] cycloaddition)

CC#CC=N.Nc1ccccc1
→ CC#C[C@@H]1N[C@]2(N)C=C[C@H]1C=C2: activation energy 145 ± 4 kJ/mol   energy change +65 ± 4 kJ/mol  ([4+2] cycloaddition)
→ CC1=C(C=N)[C@H]2C=C[C@]1(N)C=C2: activation energy 159 ± 4 kJ/mol   energy change -20 ± 4 kJ/mol  ([4+2] cycloaddition)
→ C/C(=C\C=N)C1C=CC=CC1=N: activation energy 185 ± 4 kJ/mol   energy change -37 ± 4 kJ/mol  (addition)
→ C=C=C(C=N)C1C=CC=C(N)C1: activation energy 210 ± 4 kJ/mol   energy change +29 ± 4 kJ/mol  (addition)